Calculated reactions, lowest barriers found (gas phase, electronic energies; reactants and products apart; machine-learned potential, ±2 kJ/mol)

C#C/C=C\O.C#N
  C#CC(C=N)C=O   Ea = 126 kJ/mol; ΔE -32 kJ/mol  (addition)
  OC1C=C=CC=N1   Ea = 146 kJ/mol; ΔE 39 kJ/mol  ([4+2] cycloaddition)
  OC1C=C=CN=C1   Ea = 174 kJ/mol; ΔE 65 kJ/mol  ([4+2] cycloaddition)
  N#CC=C=CCO   Ea = 209 kJ/mol; ΔE -83 kJ/mol  (addition)

---

N/C=C/O.O=CO
  NC(CO)OC=O   Ea = 74 kJ/mol; ΔE -84 kJ/mol  (addition)
  N=CC(O)C(O)O   Ea = 82 kJ/mol; ΔE -39 kJ/mol  (addition)
  NC(C=O)C(O)O   Ea = 85 kJ/mol; ΔE -61 kJ/mol  (addition)
  O/C=C/NC(O)O   Ea = 148 kJ/mol; ΔE -7 kJ/mol  (addition)
  N/C=C/OC(O)O   Ea = 149 kJ/mol; ΔE -2 kJ/mol  (addition)

---

C=[N+](C)[O-].CC(=O)N/C=C\O
  CC(=O)N[C@@H]1ON(C)C[C@@H]1O   Ea = 79 kJ/mol; ΔE -119 kJ/mol  ([3+2] cycloaddition)
  C=NC.CC1(N/C=C\O)OO1   Ea = 263 kJ/mol; ΔE 212 kJ/mol